Computed reactions and barriers (gas phase, electronic energies; reactants and products apart; closed-shell steps only; machine-learned potential, ±0.6 kcal/mol)

reactant: FCC[CH2:2]N=[CH2:1].SCC1O[N:4]=[CH:3]1
product: FCC/[CH:2]=N\[CH2:1][N:4]1OC(CS)[CH2:3]1
bonds: broken C2-H5; formed C1-N4, H5-C3
barrier: 36.7 kcal/mol
reaction energy: -11.9 kcal/mol

* * *

reactant: C[B:1](C=C=CO)[CH:2](C)C=[O:3]
product: C[B:1](C=C=CO)[O:3]/C=[CH:2]/C
bonds: broken B1-C2; formed B1-O3
barrier: 14.8 kcal/mol
reaction energy: -19.8 kcal/mol

reactant: C[B:1](C=C=CO)[CH:2](C=O)[CH3:3]
product: C[BH:1]C=C=CO.O=C[CH:2]=[CH2:3]
bonds: broken B1-C2, C3-H4; formed B1-H4
barrier: 40.6 kcal/mol
reaction energy: 36.1 kcal/mol

reactant: CB(C=[C:1]=CO)C(C)[CH:2]=O
product: C/[B-](=C/[CH:1]=C\O)C(C)[C:2]#[O+]
bonds: broken C2-H3; formed C1-H3
barrier: 41.4 kcal/mol
reaction energy: 14.4 kcal/mol

reactant: CC([B:1](C)[CH:2]=C=CO)[CH:3]=[O:4]
product: C[C@@H]1[B:1](C)[O:4][C@@H:3]1[CH:2]=C=CO
bonds: broken B1-C2; formed B1-O4, C2-C3
barrier: 50.3 kcal/mol
reaction energy: -14.5 kcal/mol

* * *

reactant: FC/C(=C/[CH3:1])[CH2:2][SH:3]
product: FCC(C=[CH2:1])=[CH2:2].[SH2:3]
bonds: broken C1-H4, C2-S3; formed S3-H4
barrier: 55.4 kcal/mol
reaction energy: 20.0 kcal/mol

reactant: C/[CH:1]=[C:2](/CF)C[SH:3]
product: C[CH2:1][C:2]1(CF)C[S:3]1
bonds: broken S3-H4; formed C1-H4, C2-S3
barrier: 56.5 kcal/mol
reaction energy: -4.7 kcal/mol

reactant: C/[CH:1]=C(\CS)[CH2:2][F:3]
product: C[CH:1](C(CS)=[CH2:2])[F:3]
bonds: broken C2-F3; formed C1-F3
barrier: 60.6 kcal/mol
reaction energy: -1.6 kcal/mol

reactant: SC/C(=C\[CH3:1])[CH2:2][F:3]
product: SCC(C=[CH2:1])=[CH2:2].[FH:3]
bonds: broken C1-H4, C2-F3; formed F3-H4
barrier: 74.8 kcal/mol
reaction energy: 11.2 kcal/mol

reactant: C/C=C(/CF)[CH2:1][SH:2]
product: C/C=C(/CF)[CH:1]=[S:2].[H:3][H:4]
bonds: broken C1-H3, S2-H4; formed H3-H4
barrier: 88.8 kcal/mol
reaction energy: 30.8 kcal/mol

* * *

reactant: C=[C:1]([Br:2])/[CH:3]=N\C(OC)=[CH2:4]
product: C=[C:1]1[CH:3]([Br:2])N=C(OC)[CH2:4]1
bonds: broken C1-Br2; formed C1-C4, Br2-C3
barrier: 39.2 kcal/mol
reaction energy: -33.5 kcal/mol